Calculated reaction energies (gas phase, no zero-point energy; relative to the pair in contact; machine-learned potential, ±0.4 kcal/mol)

Reactions of CN=C=O.[NH4+]
- CNC([NH3+])=O: energy change 0.8 kcal/mol